Cycloaddition, calculated reaction energy (gas phase, no zero-point energy; relative to separate molecules; ±0.04 eV)

(reaction energy; eV)
- C=[O+][O-].N#Cc1ccc([SiH2]Cl)cc1 → N#C[C@@]12C=CC([SiH2]Cl)=C[C@@H]1OOC2: -1.23
- C#[N+][O-].Cc1ccc([SiH2]Cl)cc1 → CC1=C[C@@H]2C=NO[C@]2([SiH2]Cl)C=C1: -0.43
- C#[N+][O-].Fc1ccc([SiH2]Cl)cc1 → FC1=C[C@@H]2C=NO[C@]2([SiH2]Cl)C=C1: -0.37
- C=[N+](C)[O-].Cl[SiH2]c1ccncc1 → CN1C[C@@H]2C=NC=C[C@]2([SiH2]Cl)O1: 0.14
- C#[N+][O-].Cl[SiH2]Oc1ccccc1 → Cl[SiH2]OC1=CC=C[C@@H]2ON=C[C@H]12: -0.54
- C#[N+][O-].Cc1ccc([SiH2]Cl)cc1 → C[C@@]12C=CC([SiH2]Cl)=C[C@@H]1C=NO2: -0.60
- C#[N+][O-].FC(F)(F)c1ccc([SiH2]Cl)cc1 → FC(F)(F)[C@@]12C=CC([SiH2]Cl)=C[C@@H]1C=NO2: -0.56
- C=[N+](C)[O-].FC(F)(F)c1ccc([SiH2]Cl)cc1 → CN1C[C@@H]2C(C(F)(F)F)=CC=C([SiH2]Cl)[C@@H]2O1: -0.05